Computed reactions and their energies (gas phase, electronic energies; reactants and products apart; closed-shell steps only)

reactant: CC/C(Cl)=C(\CC)[CH:1]([CH3:2])[Br:3]
product: CC/C(Cl)=C(\CC)[CH:1]=[CH2:2].[BrH:3]
bonds: broken C1–Br3, C2–H4; formed Br3–H4
reaction energy: 0.85 ± 0.03 eV

reactant: CC/C(=C(/Cl)[CH2:1]C)[CH:2](C)[Br:3]
product: CCC(/C(Cl)=[CH:1]\C)=[CH:2]/C.[BrH:3]
bonds: broken C1–H4, C2–Br3; formed Br3–H4
reaction energy: 0.82 ± 0.03 eV

reactant: CC/C(C(C)Br)=[C:2](\[CH2:1]C)[Cl:3]
product: CCC(C(C)Br)=[C:2]=[CH:1]C.[ClH:3]
bonds: broken C1–H4, C2–Cl3; formed Cl3–H4
reaction energy: 1.21 ± 0.03 eV

reactant: CC(Br)/C(=C(\Cl)[CH2:2][CH3:1])[CH2:3]C
product: CC(Br)/C(C(Cl)=[CH2:2])=[CH:3]\C.[CH4:1]
bonds: broken C1–C2, C3–H4; formed C1–H4
reaction energy: 0.97 ± 0.03 eV

reactant: CC(Br)/C(=C(\Cl)[CH2:1]C)[CH2:2][CH3:3]
product: CC(Br)C(/C(Cl)=[CH:1]/C)=[CH2:2].[CH4:3]
bonds: broken C1–H4, C2–C3; formed C3–H4
reaction energy: 0.84 ± 0.03 eV

* * *

reactant: C1[C@H]2O[C@H]2[C:2]1=[CH2:1].Cc1n[cH:3][nH][c:4]1N
product: CC1=N[C@H:3]2N[C@:4]1(N)[C@:2]1(C[C@H]3O[C@H]31)[CH2:1]2
bonds: formed C1–C3, C2–C4
reaction energy: -0.64 ± 0.04 eV

reactant: C=C1C[C@H]2O[C@@H]12.Cc1nc[nH:1]c1[NH2:2]
product: C=C1C[C@H]2O[C@@H]12.Cc1nc[n:1][c-]1[NH3+:2]
bonds: broken N1–H3; formed N2–H3
reaction energy: 1.53 ± 0.04 eV

* * *

reactant: N/C(C=[O:2])=N/[CH3:1]
product: N/C(=C/[OH:2])N=[CH2:1]
bonds: broken C1–H3; formed O2–H3
reaction energy: 0.43 ± 0.02 eV

reactant: C/[N:1]=C(\C=O)[NH2:2]
product: C[NH:1]C(C=O)=[NH:2]
bonds: broken N2–H3; formed N1–H3
reaction energy: -0.25 ± 0.02 eV

reactant: C/[N:1]=C(/[NH2:2])[CH:3]=[O:4]
product: C[N:1]1C(=[NH:2])[CH:3]1[OH:4]
bonds: broken N2–H5; formed N1–C3, O4–H5
reaction energy: 1.37 ± 0.02 eV

* * *

reactant: C[C:1]1(P2CC2)[CH2:2][O:3]1
product: C[CH:1](P1CC1)[CH:2]=[O:3]
bonds: broken C1–O3, C2–H4; formed C1–H4
reaction energy: -0.90 ± 0.02 eV

reactant: C1CP1[C:2]1([CH3:1])C[O:3]1
product: C1CP1[C:2](C[OH:3])=[CH2:1]
bonds: broken C1–H4, C2–O3; formed O3–H4
reaction energy: -0.34 ± 0.02 eV

reactant: CC1(P2CC2)[CH2:1][O:2]1
product: CC1(P2CC2)[CH-:1][OH+:2]1
bonds: broken C1–H3; formed O2–H3
reaction energy: 2.84 ± 0.02 eV

reactant: C[C:1]1([P:2]2C[CH2:3]2)O[CH2:4]1
product: C[C:1]1=[P:2]C[CH2:3][CH2:4]O1
bonds: broken C1–C4, P2–C3; formed C3–C4
reaction energy: -1.15 ± 0.02 eV

* * *

reactant: C[C@H:2](N=[CH2:1])[C@@H:3](P)N=[CH2:4]
product: C/[CH:2]=N/[CH2:1][CH2:4]/N=[CH:3]/P
bonds: broken C2–C3; formed C1–C4
reaction energy: -0.24 ± 0.02 eV

reactant: C=N[C@H]([C@@H](C)[N:2]=[CH2:1])[PH2:3]
product: C=N[C@@H]1[C@@H](C)[NH:2][CH2:1][PH:3]1
bonds: broken P3–H4; formed C1–P3, N2–H4
reaction energy: -0.75 ± 0.02 eV

reactant: C[C@@H]([N:2]=[CH2:1])[C@@H:3](N=[CH2:5])[PH2:4]
product: CC1[N:2]([PH2:4])[CH2:1][CH2:5]N=[CH:3]1
bonds: broken C3–P4; formed C1–C5, N2–P4
reaction energy: -0.90 ± 0.02 eV

reactant: C=N[C@H:1]([CH3:2])[C@H:3](P)N=[CH2:4]
product: C=N[CH:1]=[CH2:2].P/[CH:3]=N/[CH3:4]
bonds: broken C1–C3, C2–H5; formed C4–H5
reaction energy: 1.01 ± 0.02 eV

reactant: C=N[C@H](C)[C@H]([PH2:1])[N:2]=[CH2:3]
product: C=N[C@H](C)[C@@H]1[PH:1][N:2]1[CH3:3]
bonds: broken P1–H4; formed P1–N2, C3–H4
reaction energy: -0.02 ± 0.03 eV

reactant: C=N[C@H:3](P)[C@H:2](C)[N:1]=C
product: C=N/[C:3](P)=[CH:2]\C.C=[NH:1]
bonds: broken N1–C2, C3–H4; formed N1–H4
reaction energy: 0.90 ± 0.02 eV

* * *

reactant: C=C(CC)[C:1](=O)[CH:2]1[CH2:3][O:4]1
product: C=C(CC)[C:1](=O)[CH2:3][CH:2]=[O:4]
bonds: broken C1–C2, C3–O4; formed C1–C3
reaction energy: -1.07 ± 0.02 eV

reactant: C=C(CC)C(=[O:1])[CH:2]1CO1
product: C=C(CC)/C([OH:1])=[C:2]1/CO1
bonds: broken C2–H3; formed O1–H3
reaction energy: 0.82 ± 0.02 eV